Calculated relative energies of isomers, kJ/mol (gas phase, electronic energies; best shapes found; from a machine-learned potential)

isomer,energy
NC(=O)C1=NCS1,0
N/N=C1/SCC1=O,117 ± 2
NC/N=C1\SC1=O,122 ± 2
C=[N+](N)C([S-])=C=O,278 ± 2
NN1CSC1=C=O,282 ± 2
[NH2+]=NCSC#C[O-],326 ± 2
C=[S+]C(=C=O)[N-]N,390 ± 9